Computed reactions, easiest found (gas phase, no zero-point energy; products apart; closed-shell steps only; from a machine-learned potential)

# C1CC2(CCO2)CNO1
1. C=C1CCONC1.C=O; Ea = 58.6 ± 0.6 kcal/mol   reaction energy 18.7 ± 0.6 kcal/mol
2. [O-][NH+]1CCC2(CCO2)C1; Ea = 60.6 ± 2.1 kcal/mol   reaction energy 15.2 ± 0.6 kcal/mol
3. C=C.O=C1CCONC1; Ea = 66.5 ± 0.6 kcal/mol   reaction energy 7.6 ± 0.6 kcal/mol
4. C=CC1(CNO)CCO1; Ea = 85.3 ± 0.7 kcal/mol   reaction energy 13.9 ± 0.7 kcal/mol
5. [CH-]1C[OH+]C12CCONC2; Ea = 93.2 ± 0.6 kcal/mol   reaction energy 89.7 ± 0.6 kcal/mol

* * *

# O/N=C\NO
1. N=CN=O.O; Ea = 35.6 ± 0.4 kcal/mol   reaction energy -7.4 ± 0.3 kcal/mol
2. ON[C]NO; Ea = 62.5 ± 0.3 kcal/mol   reaction energy 23.5 ± 0.3 kcal/mol
3. N=C=NO.O; Ea = 73.3 ± 0.4 kcal/mol   reaction energy -17.1 ± 0.3 kcal/mol

* * *

# N[C@@]1([SiH3])CCC[C@@H]1F
1. F[SiH3].NC1=CCCC1; Ea = 32.7 ± 0.6 kcal/mol   reaction energy -26.8 ± 0.6 kcal/mol
2. F.NC1([SiH3])C=CCC1; Ea = 56.6 ± 0.6 kcal/mol   reaction energy 12.5 ± 0.6 kcal/mol
3. [NH3+][C@@]1([SiH2-])CCC[C@@H]1F; Ea = 57.9 ± 0.6 kcal/mol   reaction energy 52.5 ± 0.6 kcal/mol
4. FC1=C([SiH3])CCC1.N; Ea = 70.3 ± 0.6 kcal/mol   reaction energy 9.7 ± 0.6 kcal/mol
5. N=C([SiH3])CCCCF; Ea = 73.5 ± 2.1 kcal/mol   reaction energy 12.7 ± 0.6 kcal/mol
6. CCCC(F)C(=N)[SiH3]; Ea = 96.3 ± 0.6 kcal/mol   reaction energy 10.1 ± 0.6 kcal/mol

* * *

# CC1NC=C(OC(C)(N)N)O1
1. CC(=N)N.CC1NCC(=O)O1; Ea = 12.9 ± 0.8 kcal/mol   reaction energy -20.5 ± 0.8 kcal/mol
2. CC(=N)N.CC1NC=C(O)O1; Ea = 52.1 ± 0.8 kcal/mol   reaction energy 6.8 ± 0.8 kcal/mol
3. CC1=[NH+][CH-]C(OC(C)(N)N)O1; Ea = 64.1 ± 0.8 kcal/mol   reaction energy 27.5 ± 0.8 kcal/mol
4. C=COC(C=N)OC(C)(N)N; Ea = 72.9 ± 0.8 kcal/mol   reaction energy 12.8 ± 0.8 kcal/mol